[R]C1CC(=O)N1 (retro-[2+2] cycloaddition): computed barriers for 48 substituents R (electronic energies, gas phase; closed-shell steps only; lowest routes found; from a machine-learned potential)

R = allyl: C=CCC1CC(=O)N1 → C=C=O.C=CCC=N

barrier, kJ/mol
CN(C)C1CC(=O)N1 → C=C=O.CN(C)C=N: 170 ± 2
NC1CC(=O)N1 → C=C=O.N=CN: 196 ± 2
CSC1CC(=O)N1 → C=C=O.CSC=N: 199 ± 2
C=C(C)C1CC(=O)N1 → C=C(C)C=N.C=C=O: 207 ± 3
N#CC1CC(=O)N1 → C=C=O.N#CC=N: 215 ± 9
O=C1CC(O)N1 → C=C=O.N=CO: 217 ± 2
Cc1ccc(C2CC(=O)N2)cc1 → C=C=O.Cc1ccc(C=N)cc1: 218 ± 4
O=C1CC(c2ccc(F)cc2)N1 → C=C=O.N=Cc1ccc(F)cc1: 218 ± 4
O=C1CC(c2cccs2)N1 → C=C=O.N=Cc1cccs1: 221 ± 3
O=C1CC(OC(F)(F)F)N1 → C=C=O.N=COC(F)(F)F: 226 ± 3
O=C1CC(C2CCC2)N1 → C=C=O.N=CC1CCC1: 230 ± 3
NCC1CC(=O)N1 → C=C=O.N=CCN: 230 ± 2
O=C1CC(CCl)N1 → C=C=O.N=CCCl: 232 ± 2
CC(C)(C)C1CC(=O)N1 → C=C=O.CC(C)(C)C=N: 233 ± 3
CCC1CC(=O)N1 → C=C=O.CCC=N: 233 ± 2
CC(C)C1CC(=O)N1 → C=C=O.CC(C)C=N: 234 ± 2
COC1CC(=O)N1 → C=C=O.COC=N: 235 ± 2
CC1CC(=O)N1 → C=C=O.CC=N: 236 ± 2
O=C1CC(C(F)F)N1 → C=C=O.N=CC(F)F: 240 ± 2
O=C1CC(Cc2ccccc2)N1 → C=C=O.N=CCc1ccccc1: 240 ± 4
Nc1ccc(C2CC(=O)N2)cc1 → C=C=O.N=Cc1ccc(N)cc1: 241 ± 9
C=CCC1CC(=O)N1 → C=C=O.C=CCC=N: 242 ± 2
O=C1C[C@@H]([C@@H]2CO2)N1 → C=C=O.N=CC1CO1: 242 ± 9
CS(=O)C1CC(=O)N1 → C=C=O.CS(=O)C=N: 242 ± 2
O=C1CC(S)N1 → C=C=O.N=CS: 244 ± 2
COc1ccc(C2CC(=O)N2)cc1 → C=C=O.COc1ccc(C=N)cc1: 245 ± 4
C#CCC1CC(=O)N1 → C#CCC=N.C=C=O: 246 ± 2
CC#CC1CC(=O)N1 → C=C=O.CC#CC=N: 247 ± 9
N#CCC1CC(=O)N1 → C=C=O.N#CCC=N: 249 ± 2
O=C1CC(C2CC2)N1 → C=C=O.N=CC1CC1: 252 ± 2
C#CC1CC(=O)N1 → C#CC=N.C=C=O: 255 ± 9
O=C1CC(c2ccc(C(F)(F)F)cc2)N1 → C=C=O.N=Cc1ccc(C(F)(F)F)cc1: 258 ± 4
N#Cc1ccc(C2CC(=O)N2)cc1 → C=C=O.N#Cc1ccc(C=N)cc1: 258 ± 4
C[Si](C)(C)C1CC(=O)N1 → C=C=O.C[Si](C)(C)C=N: 258 ± 3
O=C1CC(c2ccncc2)N1 → C=C=O.N=Cc1ccncc1: 262 ± 3
CP(C)C1CC(=O)N1 → C=C=O.CP(C)C=N: 265 ± 2
O=C1CC([SiH3])N1 → C=C=O.N=C[SiH3]: 266 ± 2
O=CC1CC(=O)N1 → C=C=O.N=CC=O: 266 ± 9
O=C1CC(F)N1 → C=C=O.N=CF: 267 ± 2
O=C1CC(Oc2ccccc2)N1 → C=C=O.N=COc1ccccc1: 268 ± 4
COC(=O)C1CC(=O)N1 → C=C=O.COC(=O)C=N: 271 ± 3
O=C1CC(B(O)O)N1 → C=C=O.N=CB(O)O: 272 ± 9
O=C1CC(C(=O)O)N1 → C=C=O.N=CC(=O)O: 272 ± 9
O=C1CC(CCO)N1 → C=C=O.N=CCCO: 275 ± 2
O=C(O)CC1CC(=O)N1 → C=C=O.N=CCC(=O)O: 281 ± 3
O=C1CC(CO)N1 → C=C=O.N=CCO: 281 ± 2
COCC1CC(=O)N1 → C=C=O.COCC=N: 283 ± 2
O=C1CC(CF)N1 → C=C=O.N=CCF: 285 ± 2